Easiest reactions found, calculated (gas phase, electronic energies; relative to the pair in contact; products in contact; machine-learned potential, ±0.4 kcal/mol)

O=CCO.[Cl-]

| product | barrier (kcal/mol) | reaction energy (kcal/mol) | kind |
|---|---|---|---|
| [O-]C(O)CCl | 43.6 | 27.6 |  |
| O=[C-]C[OH2+].[Cl-] | 62.4 | 53.1 | hydrogen shift, carried by another molecule |

COCC[S-].OO

| product | barrier (kcal/mol) | reaction energy (kcal/mol) | kind |
|---|---|---|---|
| COC[CH-]S.OO | 35.0 | 34.6 |  |